Computed reactions, easiest found (gas phase, no zero-point energy; products apart; closed-shell steps only; machine-learned potential)

reaction, barrier, reaction energy (kcal/mol)
NOC(CO)CO>>N.O=CC(O)CO,70.2 ± 2.1,-33.7 ± 0.5
NOC(CO)CO>>C=C(CO)ON.O,78.5 ± 0.5,11.1 ± 0.5
NOC(CO)CO>>NOC(C=O)CO.[H][H],97.0 ± 0.5,29.5 ± 0.5
NOC(CO)CO>>C=O.NOCCO,98.2 ± 0.5,24.9 ± 0.5
C=C=C(CS)C(=C)OF>>C=C=C(C[SH+]F)C(=C)[O-],17.5 ± 2.1,-10.1 ± 2.1